Hydrogen shift, calculated (electronic energies, gas phase; closed-shell steps only; ±0.6 kcal/mol)

(barrier; kcal/mol)
C[C@@H]1[C@@H](N)[C@H](C)N[C@@H]1C>>C[C-]1[C@@H](N)[C@H](C)[NH2+][C@@H]1C  77.9
CC#C/N=C1/[C@H](N)CO[C@@H]1F>>CC#C[N-]C1=C(N)C[OH+]C1F  78.4
C=C1NN(C)C(C)(C)N1>>C=C1[N-]C(C)(C)N(C)[NH2+]1  74.0
CC1(C)CBNC1>>CC1(C)C=[NH+][BH2-]C1  64.4
CC1C2=C(OCS2)P1C>>C[C@@H]1C2=[S+][CH-]O[C@@H]2P1C  72.2
CC[C@@H]1CO[C@@H](C)N1>>CC[C@@H]1[CH-]O[C@@H](C)[NH2+]1  83.2
O=NSC1=NSCN=C1C=S>>O=NSC1N=[S+]C=N/C1=C/[S-]  43.0
C/C=C1\NCCC1N>>C/C=C1\[NH2+]CC[C-]1N  82.9
C1=C[C@H]2CN[C@@H]1O2>>[C-]1=C[C@H]2C[NH2+][C@@H]1O2  75.6
CP(C)(=O)Cc1ccc(N)cc1>>CP(C)(=O)CC1=CCC(=N)C=C1  81.7
FC1C=NCON1>>FC1C=N[CH-]O[NH2+]1  70.4
CN1NCC(C=O)=C1Cl>>C[N+]1=NCC(C=O)[C-]1Cl  54.2